Hydrogen shift, carried by another molecule, calculated (electronic energies, gas phase; reactants and products apart; closed-shell steps only; from a machine-learned potential)

(barrier, reaction energy; eV)
C#[N+][O-].CC#CC(C)Br | CC#CC(C)Br.[C-]#[N+]O | 2.28 ± 0.03 | 0.64 ± 0.03
C#[N+][O-].CC(Br)CN | CC(Br)CN.[C-]#[N+]O | 2.86 ± 0.03 | 0.64 ± 0.02
CSC1=CNC1.Oc1n[nH]s[nH]o1 | CSC1=CNC1.O=c1[nH][nH]s[nH]o1 | 0.41 ± 0.04 | -0.03 ± 0.04
C#[N+][O-].CSCCBr | CSCCBr.[C-]#[N+]O | 2.88 ± 0.03 | 0.64 ± 0.02
C#[N+][O-].CC(Br)C(F)(F)F | CC(Br)C(F)(F)F.[C-]#[N+]O | 3.03 ± 0.03 | 0.64 ± 0.03
CC(Br)CC(=O)O.O=CO | CC(Br)C=C(O)O.O=CO | 2.89 ± 0.03 | 1.07 ± 0.03
C#[N+][O-].CC(Br)c1ccc(N)cc1 | CC(Br)c1ccc(N)cc1.[C-]#[N+]O | 2.64 ± 0.04 | 0.64 ± 0.04
CC(Br)C#N.CCO | CC(Br)=C=N.CCO | 2.69 ± 0.02 | 1.12 ± 0.02
C#[N+][O-].CCBr | CCBr.[C-]#[N+]O | 2.91 ± 0.03 | 0.64 ± 0.02
CC#CNC#N.O=CCC[SiH3] | CC#CN=C=N.O=CCC[SiH3] | 1.63 ± 0.03 | 0.01 ± 0.03
C#[N+][O-].CC(C)C(C)Br | CC(C)C(C)Br.[C-]#[N+]O | 2.80 ± 0.03 | 0.64 ± 0.03